Calculated reactions, lowest barriers found (gas phase, electronic energies; reactants and products apart; closed-shell steps only)

reactant: CCC#CC1OC1=O
product: CCC#CC=O.[C-]#[O+]
barrier: 134 ± 1 kJ/mol
reaction energy: -51 ± 1 kJ/mol

reactant: CCC#CC1OC1=O
product: CCC1=C=CC(=O)O1
barrier: 176 ± 8 kJ/mol
reaction energy: 35 ± 8 kJ/mol

reactant: CCC#CC1OC1=O
product: CC=C=C=CC(=O)O
barrier: 195 ± 2 kJ/mol
reaction energy: -97 ± 1 kJ/mol


reactant: NC1(P)CNN1
product: NNCC(N)=P
barrier: 168 ± 2 kJ/mol
reaction energy: -66 ± 2 kJ/mol

reactant: NC1(P)CNN1
product: N.P=C1CNN1
barrier: 216 ± 2 kJ/mol
reaction energy: 49 ± 2 kJ/mol


reactant: C[C@@H](ON)O[C@@H](C)C=S
product: C/C=C/S.CC(=O)ON
barrier: 156 ± 3 kJ/mol
reaction energy: -42 ± 3 kJ/mol

reactant: C[C@@H](ON)O[C@@H](C)C=S
product: C/C(=C\S)OC(C)ON
barrier: 253 ± 3 kJ/mol
reaction energy: -12 ± 3 kJ/mol

reactant: C[C@@H](ON)O[C@@H](C)C=S
product: C[C@@H]1O[C@@](C)(ON)[C@H]1S
barrier: 275 ± 3 kJ/mol
reaction energy: -27 ± 3 kJ/mol

reactant: C[C@@H](ON)O[C@@H](C)C=S
product: CC(O)ON.CC=C=S
barrier: 308 ± 3 kJ/mol
reaction energy: 59 ± 3 kJ/mol


reactant: CC1CP(C)CC1(C)C
product: C=PCC(C)C(C)(C)C
barrier: 358 ± 9 kJ/mol
reaction energy: 109 ± 3 kJ/mol

reactant: CC1CP(C)CC1(C)C
product: C=C(C)C(C)CP(C)C
barrier: 437 ± 3 kJ/mol
reaction energy: 73 ± 3 kJ/mol

reactant: CC1CP(C)CC1(C)C
product: C=CC(C)(C)CP(C)C
barrier: 451 ± 3 kJ/mol
reaction energy: 80 ± 3 kJ/mol

reactant: CC1CP(C)CC1(C)C
product: C=C(C)CP(C)CCC
barrier: 455 ± 3 kJ/mol
reaction energy: 75 ± 3 kJ/mol


reactant: C#CC1=CCC1.[CH2-][S+](C)C
product: [CH-]=C=C1CCC1C[S+](C)C
barrier: 74 ± 3 kJ/mol
reaction energy: 9 ± 3 kJ/mol

reactant: C#CC1=CCC1.[CH2-][S+](C)C
product: C#CC1(C[S+]([CH2-])C)CCC1
barrier: 130 ± 3 kJ/mol
reaction energy: -98 ± 3 kJ/mol


reactant: C=NC(=S)OC.CC(Br)C(F)=S
product: COC1=NCS[C@@](F)([C@@H](C)Br)S1
barrier: 40 ± 4 kJ/mol
reaction energy: -116 ± 4 kJ/mol

reactant: C=NC(=S)OC.CC(Br)C(F)=S
product: CO/C(S)=N/CC(C)(Br)C(F)=S
barrier: 151 ± 4 kJ/mol
reaction energy: -87 ± 4 kJ/mol

reactant: C=NC(=S)OC.CC(Br)C(F)=S
product: C/N=C(/OC)SC(C)(Br)C(F)=S
barrier: 196 ± 9 kJ/mol
reaction energy: -49 ± 4 kJ/mol

reactant: C=NC(=S)OC.CC(Br)C(F)=S
product: C/N=C(/OC)SCC(Br)C(F)=S
barrier: 228 ± 4 kJ/mol
reaction energy: -73 ± 4 kJ/mol


reactant: O=C1OC2=NOC(C2)C1=O
product: O=C1OC2=CC([OH+][N-]2)C1=O
barrier: 287 ± 3 kJ/mol
reaction energy: 264 ± 4 kJ/mol


reactant: N#C[C@@]1(N=S)[C@@H]2O[C@@]21O
product: N#C/C(=C\C(=O)O)N=S
barrier: 16 ± 9 kJ/mol
reaction energy: -332 ± 9 kJ/mol


reactant: C=C(S)C(=O)P(C)C(C)C
product: CC(C)P(C)C1(O)CC1=S
barrier: 159 ± 3 kJ/mol
reaction energy: 131 ± 3 kJ/mol

reactant: C=C(S)C(=O)P(C)C(C)C
product: C=PC(C)C.CC(S)=C=O
barrier: 234 ± 3 kJ/mol
reaction energy: 148 ± 3 kJ/mol

reactant: C=C(S)C(=O)P(C)C(C)C
product: C=C1SC1=O.CPC(C)C
barrier: 240 ± 3 kJ/mol
reaction energy: 155 ± 3 kJ/mol

reactant: C=C(S)C(=O)P(C)C(C)C
product: CC(=S)C(=O)P(C)C(C)C
barrier: 258 ± 3 kJ/mol
reaction energy: -1 ± 3 kJ/mol

reactant: C=C(S)C(=O)P(C)C(C)C
product: C[C@@H]1CC[C@@H](S)C(=O)P1C
barrier: 355 ± 3 kJ/mol
reaction energy: -70 ± 3 kJ/mol


reactant: CC1=CCN=C(F)N(C)C1=O
product: CC1=C([O-])[NH+](C)C(F)=NC=C1
barrier: 208 ± 3 kJ/mol
reaction energy: 142 ± 3 kJ/mol

reactant: CC1=CCN=C(F)N(C)C1=O
product: C/N=C(F)/N=C\C=C(\C)C=O
barrier: 242 ± 3 kJ/mol
reaction energy: 121 ± 3 kJ/mol

reactant: CC1=CCN=C(F)N(C)C1=O
product: CN1C(=O)[C@@]2(C)CC=N[C@@]12F
barrier: 246 ± 3 kJ/mol
reaction energy: -13 ± 3 kJ/mol

reactant: CC1=CCN=C(F)N(C)C1=O
product: C=C1C(=O)N(C)[C@@H](F)N2C[C@@H]12
barrier: 349 ± 3 kJ/mol
reaction energy: 84 ± 3 kJ/mol

reactant: CC1=CCN=C(F)N(C)C1=O
product: C.Cc1ccnc(F)nc1=O
barrier: 363 ± 3 kJ/mol
reaction energy: 68 ± 3 kJ/mol

reactant: CC1=CCN=C(F)N(C)C1=O
product: CC1=C[C@@H]2N=C(F)N(C)[C@]12O
barrier: 403 ± 3 kJ/mol
reaction energy: 105 ± 3 kJ/mol


reactant: C=C1BN=CC1.F[C@@H](Cl)[C@@H]1C=N1
product: C[C@]1([C@H]2N=C2[C@@H](F)Cl)BN=CC1
barrier: 131 ± 4 kJ/mol
reaction energy: -89 ± 4 kJ/mol


reactant: CC(=O)CC#CNCS
product: CC(=O)CC1[C]NCS1
barrier: 131 ± 3 kJ/mol
reaction energy: -29 ± 3 kJ/mol

reactant: CC(=O)CC#CNCS
product: CC(=O)CC#C[NH2+]C[S-]
barrier: 173 ± 3 kJ/mol
reaction energy: 147 ± 3 kJ/mol

reactant: CC(=O)CC#CNCS
product: C=S.CC(=O)CC#CN
barrier: 174 ± 3 kJ/mol
reaction energy: 94 ± 3 kJ/mol

reactant: CC(=O)CC#CNCS
product: CC(=O)CC(=C=N)CS
barrier: 269 ± 9 kJ/mol
reaction energy: -74 ± 3 kJ/mol